Calculated relative energies of isomers, kcal/mol (gas phase, no zero-point energy; best shapes found)

CC(=O)NNC(CF)C(=O)O < CC1=NNC(CF)C(O)(O)O1 < C=C(O)NNC(CF)C(=O)O < CC(=O)N[NH2+]/C(CF)=C(/[O-])O
0.0, 10.5 ± 0.8, 23.7 ± 0.8, 28.5 ± 0.8

NCC(Cl)C=O < N=CC(Cl)CO < NC/C(Cl)=C\O < O[C@@H]1NC[C@H]1Cl < O[C@@H]1NC[C@@H]1Cl
0.0, 2.8 ± 0.4, 4.5 ± 0.4, 11.2 ± 0.4, 11.5 ± 0.4

O=C(O)C(CCO)NOC(F)(F)F < OC1(O)OCCC1NOC(F)(F)F < OCCC(NOC(F)(F)F)=C(O)O
0.0, 3.9 ± 0.9, 16.3 ± 0.9

CO/C=C(/S)C(C)=O < CO/C(C)=C(/S)C=O < COC1(C)OC=C1S
0.0, 1.1 ± 0.6, 23.9 ± 0.6

CC(C)NC(CCO)C(=O)O < CC(C)NC1CCOC1(O)O < CC(C)N1C(CCO)C1(O)O
0.0, 4.1 ± 0.8, 33.1 ± 0.8

CBNC(C)C(C)(C)C < CBNCCC(C)(C)C < C[BH2-]/[NH+]=C(/C)C(C)(C)C < C[BH2-][NH+]1CC1C(C)(C)C
0.0, 2.0 ± 0.6, 33.0 ± 0.6, 47.5 ± 0.6